Calculated reaction path (gas phase, electronic energies; ±0.8 kcal/mol)

CC(=O)C[C@H](O)[C@@H](O)CCC#N → C=C(C)O.N#CCCC(O)C=O

Start (Å)
C 0.69 0.08 -0.87
O 1.31 1.26 -0.39
C -0.71 0.45 -1.35
O -1.19 -0.72 -1.99
C -1.69 0.90 -0.27
C 0.69 -1.02 0.18
C 2.09 -1.47 0.54
C 2.21 -2.77 1.28
O 3.06 -0.81 0.24
C -1.34 2.24 0.37
C -2.39 2.66 1.30
N -3.23 2.96 2.04
H 1.23 -0.29 -1.75
H 2.22 1.00 -0.19
H -0.58 1.27 -2.07
H -2.03 -0.52 -2.40
H -2.67 0.98 -0.74
H -1.78 0.13 0.49
H 0.23 -0.67 1.11
H 0.10 -1.87 -0.17
H 1.94 -3.59 0.62
H 3.23 -2.90 1.64
H 1.51 -2.79 2.12
H -1.23 3.01 -0.39
H -0.40 2.19 0.90

Saddle point (Å), 41.2 kcal/mol above the start
C 0.75 0.10 -0.79
O 1.41 1.05 -0.26
C -0.67 0.37 -1.30
O -1.16 -0.87 -1.77
C -1.65 1.01 -0.34
C 0.37 -1.15 0.72
C 1.70 -1.46 0.92
C 2.28 -2.80 0.66
O 2.55 -0.52 1.25
C -1.21 2.39 0.18
C -2.24 2.96 1.05
N -3.07 3.38 1.74
H 1.26 -0.60 -1.47
H 2.19 0.35 0.80
H -0.50 1.05 -2.14
H -1.92 -0.70 -2.33
H -2.60 1.13 -0.87
H -1.85 0.34 0.49
H -0.05 -0.34 1.31
H -0.31 -1.93 0.41
H 1.60 -3.41 0.08
H 3.24 -2.71 0.16
H 2.45 -3.30 1.62
H -1.03 3.07 -0.64
H -0.28 2.31 0.73

Product (Å), 24.0 kcal/mol from the start
C 0.48 0.41 -0.76
O 1.03 1.06 0.11
C -0.47 1.03 -1.76
O -0.71 0.01 -2.71
C -1.75 1.49 -1.08
C 0.73 -1.82 2.05
C 1.86 -2.10 1.40
C 2.42 -3.47 1.19
O 2.66 -1.16 0.82
C -1.55 2.72 -0.19
C -2.82 3.18 0.37
N -3.84 3.52 0.79
H 0.63 -0.68 -0.85
H 2.24 -0.29 0.89
H 0.04 1.88 -2.21
H -1.33 0.34 -3.37
H -2.47 1.74 -1.87
H -2.18 0.67 -0.50
H 0.39 -0.80 2.18
H 0.15 -2.62 2.48
H 1.81 -4.21 1.70
H 2.46 -3.70 0.13
H 3.43 -3.52 1.58
H -1.11 3.53 -0.76
H -0.86 2.50 0.63

Bond lengths, start to saddle to product (Å; atoms in order): C1-C6 1.52, 1.99, 3.59; O2-H14 0.96, 1.49, 1.97; O9-H14 2.05, 1.04, 0.97